Calculated reaction path (gas phase, no zero-point energy; machine-learned potential, ±0.6 kcal/mol)

CCC(S)(/C=C/N)NC → CCC([S-])(/C=C/N)[NH2+]C ([1,3] hydrogen shift)

Start (Å)
C 2.203 -1.254 0.442
C 0.882 -1.634 -0.219
C -0.096 -0.470 -0.455
S -1.624 -1.162 -1.205
C -0.451 0.209 0.844
C -1.647 0.254 1.436
N -1.903 0.813 2.687
N 0.518 0.437 -1.427
C -0.203 1.679 -1.677
H 2.816 -2.144 0.574
H 2.050 -0.813 1.426
H 2.786 -0.557 -0.161
H 1.080 -2.096 -1.188
H 0.367 -2.371 0.396
H -1.009 -1.511 -2.339
H 0.386 0.706 1.328
H -2.511 -0.217 0.984
H -2.824 1.204 2.785
H -1.195 1.450 3.011
H 1.453 0.655 -1.102
H -1.159 1.449 -2.142
H -0.399 2.268 -0.776
H 0.382 2.281 -2.372

Saddle point (Å), 24.6 kcal/mol above the start
C 2.171 -1.159 0.611
C 0.910 -1.693 -0.062
C -0.162 -0.645 -0.373
S -1.552 -1.407 -1.294
C -0.514 0.187 0.816
C -1.754 0.290 1.306
N -2.107 0.944 2.476
N 0.371 0.186 -1.554
C -0.091 1.569 -1.634
H 2.916 -1.950 0.692
H 1.966 -0.792 1.614
H 2.630 -0.342 0.049
H 1.160 -2.193 -1.001
H 0.439 -2.445 0.569
H -0.456 -0.586 -2.200
H 0.303 0.689 1.330
H -2.564 -0.218 0.799
H -3.050 1.285 2.508
H -1.442 1.613 2.824
H 1.382 0.124 -1.635
H -1.179 1.556 -1.628
H 0.260 2.167 -0.794
H 0.261 2.002 -2.568

Product (Å), 13.8 kcal/mol from the start
C 2.124 -1.280 0.527
C 0.821 -1.734 -0.128
C -0.250 -0.656 -0.371
S -1.696 -1.334 -1.165
C -0.454 0.213 0.836
C -1.646 0.356 1.427
N -1.883 1.028 2.611
N 0.400 0.263 -1.484
C -0.346 1.506 -1.766
H 2.820 -2.116 0.585
H 1.958 -0.917 1.539
H 2.637 -0.490 -0.028
H 1.019 -2.222 -1.085
H 0.336 -2.483 0.494
H 0.340 -0.353 -2.297
H 0.422 0.685 1.275
H -2.498 -0.145 0.986
H -2.819 1.364 2.742
H -1.180 1.680 2.914
H 1.376 0.466 -1.271
H -1.390 1.217 -1.857
H -0.209 2.193 -0.938
H 0.020 1.941 -2.692

Bond lengths, start to saddle to product (Å; atoms in order): S4–H15 1.34, 1.64, 2.53; N8–H15 2.64, 1.30, 1.02